[3+2] cycloaddition, calculated barrier and reaction energy (electronic energies, gas phase; relative to separate molecules; closed-shell steps only)

(barrier, reaction energy; kJ/mol)
- CO[N+](=O)[O-].O=P(O)(O)O → CON1OOP(O)(O)(O)O1: 287 ± 3, 273 ± 3
- C#N.O=CCO[N+](=O)[O-] → O=CCON1OC=NO1: 192 ± 3, 105 ± 3
- C#CCO[N+](=O)[O-].C#[N+][O-] → O=[N+]([O-])OCc1cnoc1: 56 ± 3, -337 ± 3
- C=C/C=C\OC.CC#CCO[N+](=O)[O-] → CC#CCON1OCC(/C=C\OC)O1: 136 ± 4, -25 ± 4
- C=CC(=C)C.O=CCO[N+](=O)[O-] → C=CC1(C)CON(OCC=O)O1: 119 ± 4, -29 ± 4
- C=CC=C.O=[N+]([O-])OCC1CO1 → C=C[C@H]1CON(OC[C@@H]2CO2)O1: 121 ± 4, -27 ± 4
- C=CC=C.O=[N+]([O-])OCC1CC1 → C=CC1CON(OCC2CC2)O1: 124 ± 4, -25 ± 4
- C1=CCC=C1.CO[N+](=O)[O-] → CON1O[C@@H]2C=CC[C@@H]2O1: 115 ± 3, -33 ± 3
- C=C/C=C/OC.CC#CCO[N+](=O)[O-] → C=C[C@H]1ON(OCC#CC)O[C@@H]1OC: 121 ± 4, -33 ± 4
- C=CC(=C)C.O=[N+]([O-])OCC(F)(F)F → C=C(C)C1CON(OCC(F)(F)F)O1: 115 ± 4, -39 ± 4
- C=[N+](C)[O-].CC(=O)NCO[N+](=O)[O-] → CN1COC(C)(NCO[N+](=O)[O-])O1: 83 ± 4, -28 ± 4
- O=[N+]([O-])OC[SiH3].c1c[nH]cn1 → [SiH3]CON1OC2NC=CN2O1: 223 ± 3, 209 ± 3
- C=CC(=C)C.O=CCO[N+](=O)[O-] → C=C(C)C1CON(OCC=O)O1: 132 ± 4, -27 ± 4
- C=P.CO[N+](=O)[O-] → CON1OCPO1: 69 ± 2, -94 ± 2
- C#[N+][O-].C=C(C)CO[N+](=O)[O-] → CC1(CO[N+](=O)[O-])C=NOC1: 60 ± 3, -179 ± 3